Calculated barriers (gas phase, electronic energies; relative to separate molecules; ±0.03 eV)

Reactions of BC.CC(C)CCCl
→ CBCC(C)CCCl.[H][H]: barrier 1.26 eV
→ CBC(CCl)C(C)C.[H][H]: barrier 1.29 eV
→ BC(CCl)C(C)C.C: barrier 1.48 eV
→ CBCl.CCC(C)C: barrier 1.96 eV

* * *

Reactions of C=C/C(C)=C(/N)NC
→ C/C=C(C)\C(N)=N\C: barrier 1.08 eV
→ C=C/C(C)=C(/[NH-])[NH2+]C: barrier 2.03 eV
→ C=C/C(C)=C(/[NH3+])[N-]C: barrier 2.20 eV
→ C/C=C(/C)C(=N)NC: barrier 2.63 eV

* * *

Reactions of CNC#CPC.NC1=CONC1
→ CN/C(=C\PC)C1ONCC1=N: barrier 0.84 eV

* * *

Reactions of C=C/C(CC(F)(F)F)=[O+]/COC
→ C=CC(CC(F)(F)F)OC[O+]=C: barrier 1.45 eV
→ COC[O+]1CC=C1CC(F)(F)F: barrier 1.99 eV
→ C=C/C(C=C(F)F)=[O+]/COC.F: barrier 2.96 eV
→ C=CC(=O)C[C+](F)F.C=O.CF: barrier 3.00 eV
→ C.C=C/C(CC(F)(F)F)=[O+]/C=O: barrier 3.42 eV
→ C=C/C(O)=C/C(F)(F)F.C=[O+]C: barrier 3.48 eV